Easiest reactions found, calculated (gas phase, electronic energies; products apart; closed-shell steps only)

Reactions of C[C@@H]1OC[C@]12CCO2

| product | barrier (kJ/mol) | reaction energy (kJ/mol) | kind |
|---|---|---|---|
| C=CC1(CO)CCO1 | 266 ± 1 | -36 ± 1 |  |
| C=C.CC1OCC1=O | 269 ± 1 | 25 ± 1 | retro-[2+2] cycloaddition |
| C/C=C1\CCO1.C=O | 279 ± 9 | 47 ± 1 | retro-[2+2] cycloaddition |
| C=C1COC1C.C=O | 282 ± 2 | 67 ± 1 | retro-[2+2] cycloaddition |
| CC1OC/C1=C\CO | 380 ± 1 | -16 ± 1 |  |